Computed activation energies (electronic energies, gas phase; relative to separate molecules; closed-shell steps only; machine-learned potential)

Reactions of C#CC1NOCC=C1CC

| product | barrier (kJ/mol) |
|---|---|
| C#C/C=C(\C=C)CC.N=O | 216 ± 3 |
| C#CC(N)/C(=C\C=O)CC | 260 ± 9 |
| C=C1CCC2=CCONC12 | 342 ± 9 |
| C=C1C2C(CC)=CCON12 | 351 ± 3 |


Reactions of CSC/C(C)=C(\F)CN

| product | barrier (kJ/mol) |
|---|---|
| C=C(C)C(F)CN.C=S | 192 ± 3 |
| C=C(C)C(F)(CN)SC | 224 ± 3 |
| C=C(F)C(=C)CSC.N | 262 ± 3 |
| CSCC(C)=C=CN.F | 316 ± 3 |


Reactions of CC(C)(C)[n+]1ccc(CBr)cc1

| product | barrier (kJ/mol) |
|---|---|
| CC1(C)C[N+]12C=CC(CBr)C=C2 | 388 ± 4 |


Reactions of CC(Cl)/C=C/O.[SiH3]CCCS

| product | barrier (kJ/mol) |
|---|---|
| C[C@@H](Cl)C[C@@H](O)SCCC[SiH3] | 165 ± 3 |
| CC(Cl)/C=C/O[SiH3].CCCS | 200 ± 3 |
| C[C@@H](Cl)[C@H](CO)SCCC[SiH3] | 219 ± 3 |
| C[C@@H](Cl)C[C@@H](O)[C@@H]([SiH3])CCS | 337 ± 3 |
| C[C@@H](Cl)C[C@@H](O)[C@@H](S)CC[SiH3] | 343 ± 3 |